Computed reactions, easiest found (gas phase, electronic energies; products apart; closed-shell steps only; ±3 kJ/mol)

Start: CCSCC(C)(O)CC

| product | barrier (kJ/mol) | reaction energy (kJ/mol) | kind |
|---|---|---|---|
| CCC(C)=O.[CH2-][SH+]CC | 270 | +284 |  |
| CCS/C=C(\C)CC.O | 284 | +57 | loss of water |
| C=C(CC)CSCC.O | 297 | +64 | loss of water |
| C=C.CCC(C)(O)CS | 314 | +105 | loss of ethylene |
| C.CCSCC(=O)CC | 370 | +34 | loss of methane |
| CC.CCSCC(C)=O | 379 | +43 | loss of ethane |